Calculated reactions, lowest barriers found (gas phase, no zero-point energy; relative to separate molecules; products apart, ions in contact; closed-shell steps only)

From C=CPC.CC1=CB1CN

| product | barrier (kcal/mol) | reaction energy (kcal/mol) | kind |
|---|---|---|---|
| C/P=C\C[C@@H]1B(CN)[C@H]1C | 29.1 ± 0.7 | -7.4 ± 0.7 | addition |
| C/P=C/CC1(C)CB1CN | 32.8 ± 0.7 | -9.3 ± 0.7 | addition |
| C=C1B(CN)[C@@H]1[C@H](C)PC | 41.0 ± 0.7 | -1.8 ± 0.7 | addition |
| C=C1B(CN)C1CCPC | 41.8 ± 0.7 | -0.9 ± 0.7 | addition |
| CPC(C)NCB1C=C1C | 50.6 ± 0.7 | -18.9 ± 0.7 | addition |

From C=C(C)[C@@H]1C(=O)N[C@H]1c1ccncc1

| product | barrier (kcal/mol) | reaction energy (kcal/mol) | kind |
|---|---|---|---|
| C=C(C)CC(=O)/N=C\c1ccncc1 | 117.0 ± 1.0 | 7.4 ± 1.0 |  |

From C[C@@H]1C(=O)N[C@H]1C(=O)O

| product | barrier (kcal/mol) | reaction energy (kcal/mol) | kind |
|---|---|---|---|
| C[C@@H]1C(=O)OC(=O)[C@@H]1N | 40.4 ± 0.7 | -7.4 ± 0.6 |  |
| C[C@@H]1C(=O)N2[C@H]1C2(O)O | 61.2 ± 0.6 | 45.5 ± 0.6 |  |
| C[C@@H]1C(O)=N[C@H]1C(=O)O | 65.1 ± 0.6 | 16.3 ± 0.6 | [1,3] hydrogen shift |
| CC1C(=O)NC1=C=O.O | 82.3 ± 0.6 | 49.5 ± 0.6 | loss of water |

From C[C@@H](N)[C@@H](C=O)NNS

| product | barrier (kcal/mol) | reaction energy (kcal/mol) | kind |
|---|---|---|---|
| C[C@@H](N)[C@@H](C=O)[NH2+]N[S-] | 35.5 ± 0.6 | 20.7 ± 0.7 | [1,3] hydrogen shift |
| C.N=CC(C=O)NNS | 87.7 ± 2.1 | 18.4 ± 0.6 | loss of methane |

From Cc1ccc([C@@H]2NC(=O)[C@H]2C)cc1

| product | barrier (kcal/mol) | reaction energy (kcal/mol) | kind |
|---|---|---|---|
| Cc1ccc([C@H]2[C@H](C)N2C=O)cc1 | 98.8 ± 2.2 | 20.4 ± 0.9 |  |

From COC(Br)(CO)OC(C)=C=O

| product | barrier (kcal/mol) | reaction energy (kcal/mol) | kind |
|---|---|---|---|
| CO[C@@]1(Br)COC(=O)[C@@H](C)O1 | 43.9 ± 0.8 | -37.4 ± 0.8 |  |

From CN1C=C1N.S[C@@]12O[C@]1(S)P2

| product | barrier (kcal/mol) | reaction energy (kcal/mol) | kind |
|---|---|---|---|
| C[NH+]1C=C1N.[S-][C@@]12O[C@@]1(S)P2 | -7.3 ± 0.8 | -12.5 ± 0.8 | hydrogen transfer between molecules |

From C/N=C(\C)OCC=N

| product | barrier (kcal/mol) | reaction energy (kcal/mol) | kind |
|---|---|---|---|
| C=C1OCC(N)N1C | 46.1 ± 0.6 | -4.1 ± 0.6 |  |
| CC(=O)N(C)CC=N | 52.0 ± 0.6 | -17.2 ± 0.6 | [1,3] shift of a group |
| CNC1(C)N=CCO1 | 55.4 ± 0.6 | -8.3 ± 0.6 |  |
| C=C=N.CNC(C)=O | 63.9 ± 0.6 | 4.7 ± 0.6 |  |
| C=NC1(C)NCCO1 | 65.2 ± 0.6 | -1.6 ± 0.6 |  |
| C/N=C(\C)O/C=C/N | 68.0 ± 0.6 | 4.2 ± 0.6 | [1,3] hydrogen shift |
| CC1OCC(=N)N1C | 70.4 ± 0.6 | -13.7 ± 0.6 |  |